Computed activation energies (electronic energies, gas phase; relative to separate molecules; machine-learned potential)

product, barrier (kcal/mol)

NC(O)SCO
NC=O.OCS	30.5 ± 0.4
N.O=CSCO	37.5 ± 0.4
C=O.NC(O)S	56.0 ± 0.4


O=C=C1SCS1.O[C@@H]1[C@H]2CO[C@@H]12
OC(O[C@@H]1[C@H]2CO[C@H]21)=C1SCS1	26.3 ± 0.9
O=C(O[C@@H]1[C@H]2CO[C@H]21)C1SCS1	32.1 ± 0.8


CCN(O)C(C)(F)CC
CC/C(C)=[N+](/[O-])CC.F	20.1 ± 0.7
C/C=N/C(C)(F)CC.O	59.4 ± 0.6
CCC(C)(F)N(C)CO	92.5 ± 0.7


OC/C(O)=C(Br)\N=C\S
OC/C(O)=C(/Br)NC=S	33.6 ± 0.7
OC[C@@]1(O)C(Br)=N[C@H]1S	40.5 ± 0.6
O/C=C(O)\C(Br)=N/CS	46.2 ± 0.7
C=C(O)/C(Br)=N\C(O)S	54.6 ± 0.7
OC1=C(Br)NC(S)OC1	59.8 ± 0.7
O[C@@]1([C@@H](Br)/N=C/S)CO1	67.3 ± 0.7
O[C@@H]1CO[C@H](S)N=C1Br	69.7 ± 0.8


C=CC(C)N(CC)CS
C=CC(C)[NH+](CC)C[S-]	27.1 ± 0.6
C/C=C/C.CC/N=C/S	44.5 ± 0.6
CCN1CS[C@@H](C)[C@@H]1C	54.0 ± 0.6
C=C.C=CC(C)NCS	71.0 ± 0.6


CC#CC(=C=S)CC
C=C=C1C(S)=C1CC	51.6 ± 0.6
C=C.CC=C=C=C=S	61.6 ± 0.6
C/C=C1\C(=S)\C1=C\C	80.2 ± 2.1


C=C(C#N)SC(C)=S
CC1=[S+][C-](C#N)CS1	18.7 ± 0.6
C=C=C=NSC(C)=S	54.2 ± 0.6
C=C(S)C#N.C=C=S	59.4 ± 0.6
C=C=S.CC(=S)C#N	61.3 ± 0.6
CC12N=C=C(CS1)S2	70.1 ± 0.7
C=C1SCC(C#N)S1	74.3 ± 0.6
C=C1SC(=S)CC1=N	88.4 ± 0.7


CCC(C)(N)OC#CBr
CCC(C)=N.O=C=CBr	11.0 ± 0.6
C=C(N)CC.O=C=CBr	20.6 ± 0.6